Isomers by computed energy, kJ/mol (gas phase, electronic energies; best shapes found; ±3 kJ/mol)

CN(SCO)C(=O)C(=O)Cl  0
CNSCOC(=O)C(=O)Cl  23
CN1SCOC1(O)C(=O)Cl  43
CN(SC=O)/C(O)=C(\O)Cl  100
CN1SCO[C@@]12O[C@@]2(O)Cl  147

---

CC1=COCCC1=S  0
CC1=CO[C@@H]2S[C@]12C  28
C=C1SCOC=C1C  37
CC1=C2CC1OCS2  270